Calculated relative energies of isomers, eV (electronic energies, gas phase; best shapes found; from a machine-learned potential, ±0.018 eV)

isomer,energy
O=C(CO)CCl,0.00
OC/C(O)=C\Cl,0.48
OC1(CCl)CO1,0.76